Easiest reactions found, calculated (gas phase, no zero-point energy; products apart; closed-shell steps only)

Start: C#CCB(CCl)CCC

| product | barrier (kcal/mol) | reaction energy (kcal/mol) | kind |
|---|---|---|---|
| C=C=CB(CCl)CCC | 13.3 ± 0.6 | -5.5 ± 0.6 | [1,3] shift of a group |
| C=C1CB(CCl)CC1C | 83.1 ± 2.1 | -28.2 ± 0.7 |  |

Start: C=C1NC(=C)C(=C)O1

| product | barrier (kcal/mol) | reaction energy (kcal/mol) | kind |
|---|---|---|---|
| C=c1nc(C)oc1=C | 64.1 ± 0.6 | -14.2 ± 0.6 | [1,3] hydrogen shift |
| C=C1NC2=C(CC2)O1 | 65.7 ± 0.6 | 35.8 ± 0.6 | ring closure (ring of 4) |
| C=c1nc(C)c(=C)o1 | 67.7 ± 0.6 | -11.8 ± 0.6 | [1,3] hydrogen shift |
| C=C=NC(=C)C(=C)O | 78.9 ± 0.6 | 21.6 ± 0.6 |  |

Start: C#C/C(C)=N\CN

| product | barrier (kcal/mol) | reaction energy (kcal/mol) | kind |
|---|---|---|---|
| C=C=C(C)/N=C/N | 39.2 ± 0.5 | -10.7 ± 0.5 | [1,5] hydrogen shift |
| C#CC(=C)NCN | 66.2 ± 0.5 | 5.6 ± 0.5 | [1,3] hydrogen shift |

Start: CP1C(F)=C(F)C1(C)Br

| product | barrier (kcal/mol) | reaction energy (kcal/mol) | kind |
|---|---|---|---|
| C/P=C(F)\C(F)=C(/C)Br | 35.2 ± 0.6 | 8.4 ± 0.6 | ring opening |
| Br.C=C1C(F)=C(F)P1C | 47.9 ± 0.6 | 20.9 ± 0.7 | loss of hydrogen bromide |
| C=PC(C)(Br)/C(F)=C/F | 76.9 ± 2.1 | 13.4 ± 0.6 |  |
| CP(F)C1=C(F)C1(C)Br | 86.4 ± 0.6 | 6.1 ± 0.6 |  |
| CP1C(=C(F)F)C1(C)Br | 102.0 ± 0.6 | 7.7 ± 0.6 |  |